Isomers, calculated energies in eV (gas phase, no zero-point energy; best shapes found; machine-learned potential, ±0.018 eV)

O=C(F)C=C=C=S < O=C1C=C1C(F)=S < O=C1C(=C=S)C1F
0.00, 1.05, 1.35

C=C1CCCCOC1 < C[C@]12CC[C@H]1COC2 < C=CCOCC(=C)C
0.00, 0.05, 0.82